Calculated relative energies of isomers, kcal/mol (electronic energies, gas phase; best shapes found; ±0.6 kcal/mol)

C#CCC(C)N=[N+]=[N-]  0.0
C#CC/C(C)=N/N=N  10.4
C=C=C[N+](=[N-])/N=C/C  34.2